Addition: 15 computed examples (gas phase, no zero-point energy; relative to separate molecules; closed-shell steps only)

reaction energy, barrier in kJ/mol
C=CC(=C)C.[CH2-][S+](C)C → C=C(C)[CH-]CC[S+](C)C: 37 ± 3, 93 ± 3
CC1(S)SC1=S.OC/C=C/CS → C[C@]1(S)S[C@@H]1S[C@H](/C=C\O)CS: -105 ± 4, 93 ± 4
C1=CCC=C1.N#CCCl → N=C(CCl)C1C=CC=C1: -43 ± 3, 136 ± 3
C=CCCCl.C=CO → CC(O)C/C=C\CCl: -102 ± 2, 165 ± 2
CCO.O=[N+]([O-])CCl → CCO[N+]([O-])(O)CCl: 118 ± 2, 174 ± 2
CC1=CC1(O)S.NC(N)C[SiH3] → C[C@H]1[C@H]([SiH2]CC(N)N)[C@@]1(O)S: -216 ± 3, 180 ± 3
CS.O=C(O)CCCl → CSC(O)(O)CCCl: 14 ± 2, 180 ± 2
C=COC.ClCc1ccccc1 → CO[C@H](C)[C@@H]1C=CC=C/C1=C/Cl: 29 ± 4, 192 ± 4
Br.N#Cc1ccc(CCl)cc1 → N#CC1=CC=C(CCl)C(Br)C1: 38 ± 3, 193 ± 3
NC(=O)CCl.c1cc[nH]c1 → O=C(CCl)NC1CC=CN1: 11 ± 3, 209 ± 3
C=CC(=C)OC.FC(F)(F)OCCl → C=C[C@](C)(OC)[C@@H](Cl)OC(F)(F)F: -80 ± 4, 237 ± 9
CC(=O)CCl.P → CC(CCl)OP: -73 ± 2, 257 ± 2
C=CC(=C)C.CS(=O)(=O)CCl → C=C(C)C(C)OS(=C)(=O)CCl: 131 ± 3, 261 ± 3
C=CC(=C)OC.CCCCl → C=C[C@](C)(OC)[C@@H](Cl)CC: -72 ± 3, 345 ± 9
C=CC(=C)C.CS(=O)(=O)CCl → C=C(C)C(C)CS(=O)(=O)CCl: -84 ± 3, 347 ± 3